Computed barriers for different R in [R]CC(=O)Br (loss of carbon monoxide) (electronic energies, gas phase; closed-shell steps only; lowest routes found)

R = methyl: CCC(=O)Br → CCBr.[C-]#[O+]

barrier, kcal/mol
O=C(Br)CO → OCBr.[C-]#[O+]: 59.4 ± 0.5
O=C(Br)Cc1ccco1 → BrCc1ccco1.[C-]#[O+]: 65.0 ± 2.1
O=C(Br)CS → SCBr.[C-]#[O+]: 65.3 ± 0.7
N#CCC(=O)Br → N#CCBr.[C-]#[O+]: 70.0 ± 2.1
C=C(C)CC(=O)Br → C=C(C)CBr.[C-]#[O+]: 73.3 ± 2.1
O=C(Br)CCl → ClCBr.[C-]#[O+]: 73.8 ± 0.5
C=CCC(=O)Br → C=CCBr.[C-]#[O+]: 73.9 ± 2.0
O=C(Br)CF → FCBr.[C-]#[O+]: 74.8 ± 0.5
CC(C)(C)CC(=O)Br → CC(C)(C)CBr.[C-]#[O+]: 76.3 ± 0.6
O=C(Br)CC1CCC1 → BrCC1CCC1.[C-]#[O+]: 76.7 ± 0.7
CC(C)CC(=O)Br → CC(C)CBr.[C-]#[O+]: 77.6 ± 0.6
CCCC(=O)Br → CCCBr.[C-]#[O+]: 78.4 ± 0.5
CCC(=O)Br → CCBr.[C-]#[O+]: 78.8 ± 0.4
O=C(Br)CC1CO1 → BrCC1CO1.[C-]#[O+]: 79.3 ± 0.5
O=C(Br)CCCO → OCCCBr.[C-]#[O+]: 79.6 ± 0.6
O=C(Br)CCCl → ClCCBr.[C-]#[O+]: 80.0 ± 0.5
O=C(Br)C[SiH3] → [C-]#[O+].[SiH3]CBr: 80.2 ± 0.5
C[Si](C)(C)CC(=O)Br → C[Si](C)(C)CBr.[C-]#[O+]: 80.4 ± 0.7
COCCC(=O)Br → COCCBr.[C-]#[O+]: 81.5 ± 0.6
O=C(Br)CCO → OCCBr.[C-]#[O+]: 82.4 ± 0.5
O=C(Br)CC(F)F → FC(F)CBr.[C-]#[O+]: 82.9 ± 0.6
O=C(Br)CCF → FCCBr.[C-]#[O+]: 83.1 ± 0.5
N#CCCC(=O)Br → N#CCCBr.[C-]#[O+]: 83.9 ± 0.6
CC(=O)Br → CBr.[C-]#[O+]: 84.1 ± 0.3